Lowest calculated barriers found (gas phase, no zero-point energy; reactants and products apart; from a machine-learned potential, ±0.7 kcal/mol)

product, barrier, reaction energy (kcal/mol)

# C/C(S)=N\CO.C=C1COC1Cl
CC(=S)N(CO)C[C@H]1CO[C@@H]1Cl	28	-37  (addition)
CC(=S)N(CO)[C@]1(C)CO[C@@H]1Cl	29	-36  (addition)
C[C@@](S)(/N=C/O)[C@@]1(C)CO[C@H]1Cl	40	-33  (addition)


# NC(O)COSOCBr
N.O=CCOSOCBr	41	15  (loss of ammonia)
N=CCOSOCBr.O	61	16  (loss of water)
N/C=C\OSOCBr.O	62	15  (loss of water)


# FC1=N[SiH2]1.O=C1C2=C1C2
FC1=N[Si@H]1OC1=C2C[C@H]21	12	-50  (addition)


# N=C=C1OCCC2C=C12
N=C=C=C1CC1CC=O	44	-17
N=C1[C@]23[C@@H]4[C@H]2CCO[C@@]143	50	12
C1=N[C@]12OCC[C@@H]1C=C12	59	9